Computed reactions and their energies (gas phase, no zero-point energy; products apart; machine-learned potential, ±3 kJ/mol)

reaction, reaction energy (kJ/mol)
C[O+]([BH2-]C(=O)S)C1CCO1>>C[O+]([BH2-]C(O)=S)C1CCO1,9
C[O+]([BH2-]C(=O)S)C1CCO1>>COCC/C=[O+]/[BH2-]C(=O)S,-61
C[O+]([BH2-]C(=O)S)C1CCO1>>C=C.C[O+]([BH2-]C(=O)S)C=O,4
C[O+]([BH2-]C(=O)S)C1CCO1>>C=C[O+](C)[BH2-]C(=O)S.C=O,80